Easiest reactions found, calculated (gas phase, no zero-point energy; products apart; closed-shell steps only; ±3 kJ/mol)

{"reactant": "CCO[Si](C)(C#CO)CC", "reactions_kj_mol": [{"product": "CCO[Si](C)(C=C=O)CC", "reaction_energy": -131, "barrier": 247}, {"product": "C=C.CCO[Si](C)=C=CO", "reaction_energy": 196, "barrier": 248, "type": "loss of ethylene"}, {"product": "C=C.CC[Si](C)(O)C#CO", "reaction_energy": 66, "barrier": 289, "type": "loss of ethylene"}, {"product": "CC[Si]1(C)C=C(O)CCO1", "reaction_energy": -155, "barrier": 314}]}
{"reactant": "C[C@@H]1[C@H](S)OC[C@@]1(C)Br", "reactions_kj_mol": [{"product": "C[C@H](C=S)[C@](C)(Br)CO", "reaction_energy": 37, "barrier": 157}, {"product": "Br.C=C1CO[C@@H](S)[C@H]1C", "reaction_energy": 87, "barrier": 200, "type": "loss of hydrogen bromide"}, {"product": "C[C@H]1[C@H](C)[C@H](Br)O[C@H]1S", "reaction_energy": -15, "barrier": 231}, {"product": "CCC(C)(Br)COC=S", "reaction_energy": 12, "barrier": 322}, {"product": "C/C(=C/S)C(C)(Br)CO", "reaction_energy": 42, "barrier": 350}]}